[1,5] shift of a group, calculated reaction energy and barrier (electronic energies, gas phase; closed-shell steps only)

reaction energy, barrier in kcal/mol
C=C(O)/N=C(/N)C(C)C=O>>C/C=C(N)/N=C(/O)CC=O  -1 ± 1  19 ± 1
CCC1(C)C=NC=C1C#N>>CCC1=C(C#N)C=NC1C  -5 ± 1  35 ± 1
CC1(C)C=NC=C1O>>CC1=C(O)C=NC1C  -6 ± 1  42 ± 1
O=C=NC(F)=C=C1CN1>>O=C1CNC#CC(F)=N1  -1 ± 1  45 ± 1
OC1C=CC=N1>>OC1C=CN=C1  +6 ± 1  46 ± 1
C#CN1CC=CC(F)=C1C>>C#CC1C=C(F)C(C)=NC1  -11 ± 1  53 ± 1
C=C(C)C=C=NC(=C)O>>C=C(O)C/C(C)=C\C#N  -29 ± 1  57 ± 1
C=CSC#CC(=C)N>>C=CCC(N)=C=C=S  -14 ± 1  59 ± 1
CCC(C)/N=C(/N)C#CF>>C/C=N/C(N)=C=C(F)CC  -15 ± 1  63 ± 1
OC1C=CC=N1>>On1cccc1  +23 ± 1  71 ± 1
O/N=C1/C(F)=CC1Cl>>ON(Cl)C1=C(F)C=C1  +72 ± 1  76 ± 2
CC1CC(N)=NC1=O>>C=C(N)/N=C1/OC1C  +63 ± 1  79 ± 1